Easiest reactions found, calculated (gas phase, no zero-point energy; reactants and products apart; closed-shell steps only)

# C/C=C(\CC#CN)C(C)CO

| product | barrier (kJ/mol) | reaction energy (kJ/mol) | kind |
|---|---|---|---|
| CC[C@]1([C@H](C)CO)CC1=C=N | 216 ± 3 | 24 ± 3 |  |
| C/C=C(\CC=C=N)C(C)CO | 326 ± 3 | -43 ± 3 |  |

# C/N=C1\SC1=S.COB1CC1Cl

| product | barrier (kJ/mol) | reaction energy (kJ/mol) | kind |
|---|---|---|---|
| C/N=C1\SC12SB2OC.C=CCl | 3 ± 4 | -120 ± 4 |  |
| C/N=C1\SB(OC)C1=S.C=CCl | 12 ± 4 | -213 ± 4 |  |
| C/N=C1\SB(OC)CC(Cl)C1=S | 20 ± 4 | -379 ± 4 |  |

# COC(C)C#CC#CF

| product | barrier (kJ/mol) | reaction energy (kJ/mol) | kind |
|---|---|---|---|
| C=O.CC=C=CC#CF | 213 ± 3 | 53 ± 3 | loss of formaldehyde |
| CC=C=C(C#CF)OC | 281 ± 3 | 10 ± 3 | [1,3] shift of a group |
| COC1CC1=C=C=CF | 310 ± 3 | 10 ± 3 |  |
| C.CC(=O)C#CC#CF | 384 ± 9 | -13 ± 3 | loss of methane |

# C/C=C/C[C@H](C)[C@H](C)F

| product | barrier (kJ/mol) | reaction energy (kJ/mol) | kind |
|---|---|---|---|
| C=CC(C)C/C=C/C.F | 252 ± 3 | 72 ± 3 | loss of hydrogen fluoride |
| C/C=C(/C)C/C=C/C.F | 264 ± 3 | 60 ± 3 | loss of hydrogen fluoride |
| C=CC(C)F.C=CCC | 265 ± 3 | 117 ± 3 |  |
| C/C=C(/C)F.C=CCC | 272 ± 3 | 99 ± 3 |  |
| CC[C@H]1C[C@H](C)[C@@H](F)C1 | 328 ± 9 | -56 ± 3 |  |
| C[C@H]1CC[C@H](C)C1(C)F | 422 ± 3 | -73 ± 3 |  |
| C[C@@H]1CC[C@@H]([C@H](C)F)C1 | 438 ± 3 | -62 ± 3 |  |
| C[C@H]1CC[C@H](C)[C@@H](F)C1 | 453 ± 3 | -89 ± 3 |  |

# C=CC(=C(C)C)C(C)O

| product | barrier (kJ/mol) | reaction energy (kJ/mol) | kind |
|---|---|---|---|
| C=C(C)/C(=C\C)C(C)O | 157 ± 2 | -10 ± 2 | [1,5] hydrogen shift |
| CC(O)C1=CCC1(C)C | 181 ± 2 | 18 ± 2 | ring closure (ring of 4) |
| CC=C=C(C)C.CC=O | 232 ± 2 | 94 ± 2 | loss of acetaldehyde |
| CC(C)=C1[C@@H](C)O[C@H]1C | 277 ± 2 | 14 ± 2 |  |
| C=CC(C=C)=C(C)C.O | 296 ± 2 | 46 ± 2 | loss of water |
| C=C[C@]1(C(C)C)O[C@H]1C | 300 ± 2 | 33 ± 2 |  |
| C=C[C@]1([C@@H](C)O)C[C@@H]1C | 305 ± 2 | 23 ± 2 |  |
| C=CC=C(C)C.CC=O | 338 ± 2 | 38 ± 2 | loss of acetaldehyde |

# CC/C(N)=C(\C)C(O)O

| product | barrier (kJ/mol) | reaction energy (kJ/mol) | kind |
|---|---|---|---|
| CC/C(N)=C(\C)C=O.O | 164 ± 3 | -6 ± 3 | loss of water |
| CCC(=N)C(C)C(O)O | 211 ± 3 | -16 ± 3 |  |